Calculated reaction energies (electronic energies, gas phase; from a machine-learned potential, ±3 kJ/mol)

COC(=O)C1[CH:1]=CC=CC=[CH:2]1>>COC(=O)[C@@H]1[C@@H:1]2C=CC=C[C@H:2]12
formed C1–C2
ΔE = 28 kJ/mol

COC(=O)[CH:2]1C=CC=[CH:1]C=C1>>COC(=O)[C:2]1=CC=C[CH2:1]C=C1
broken C2–H3; formed C1–H3
ΔE = -12 kJ/mol

CO[C:3](C1C=C[CH:2]=CC=[CH:1]1)=[O:4]>>CO[C@:3]12[C@H]3C=C[C@H:2](C=C[C@H:1]31)[O:4]2
formed C1–C3, C2–O4
ΔE = 135 kJ/mol

COC([CH:1]1C=CC=CC=C1)=[O:2]>>COC(=[C:1]1C=CC=CC=C1)[OH:2]
broken C1–H3; formed O2–H3
ΔE = 93 kJ/mol

CO[C:3]([CH:2]1C=CC=[CH:1]C=C1)=[O:4]>>CO[C@@H:3]1[C:2]2=CC=C[C@@H:1](C=C2)[O:4]1
broken C2–H5; formed C1–O4, C3–H5
ΔE = 286 kJ/mol

* * *

N#CCC1[CH:1]=CC=CC=[CH:2]1>>N#CC[C@@H]1[C@H:1]2C=CC=C[C@@H:2]12
formed C1–C2
ΔE = 21 kJ/mol

N#CC[CH:2]1C=CC=[CH:1]C=C1>>N#CC[C:2]1=CC=C[CH2:1]C=C1
broken C2–H3; formed C1–H3
ΔE = -2 kJ/mol

C([CH2:3][CH:2]1C=CC=C[CH:1]=C1)#[N:4]>>C(=[CH2:3])=[N:4][CH:1]1C=CC=C[CH:2]=C1
broken C2–C3; formed C1–N4
ΔE = 128 kJ/mol

N#C[CH2:3]C1C=C[CH:1]=CC=[CH:2]1>>N#C[C@H:3]1[C@H]2C=C[CH2:1]C=C[C@H:2]21
broken C3–H4; formed C1–H4, C2–C3
ΔE = 65 kJ/mol

C1=C[CH:2]=CC=[CH:1]C1C[C:3]#[N:4]>>C1=C[C@H:2]2C=C[C@H:1]3[C@@H]1C[C:3]3=[N:4]2
formed C1–C3, C2–N4
ΔE = 171 kJ/mol

N#CCC1C=C[CH:1]=CC=[CH:2]1>>N#CC[C@H]1C=C[C@H:1]2C=C[C@H:2]12
formed C1–C2
ΔE = 243 kJ/mol